Calculated reactions, lowest barriers found (electronic energies, gas phase; products apart; machine-learned potential)

Reactions of C[C@@H](N)[C@@H](C)CN=C=C=S
- C[C@H]1CN=C=C([S-])[NH2+][C@@H]1C: reaction energy 0.36 ± 0.09 eV   activation energy 0.68 ± 0.09 eV
- C[C@H]1CN=C(C=S)[C@]1(C)N: reaction energy -1.93 ± 0.09 eV   activation energy 1.46 ± 0.09 eV
- C=CC(C)CN=C=C=S.N: reaction energy 0.71 ± 0.09 eV   activation energy 3.19 ± 0.09 eV

Reactions of O=C(C#CF)OCN1CN1
- O=C=C=CF.O=CN1CN1: reaction energy -0.06 ± 0.03 eV   activation energy 1.85 ± 0.03 eV
- OC1(C#CF)OCN2CN21: reaction energy 0.15 ± 0.03 eV   activation energy 2.07 ± 0.03 eV
- O=C=C1OCN2N[C@@H]2[C@@H]1F: reaction energy -0.96 ± 0.03 eV   activation energy 3.26 ± 0.03 eV
- OC1=C=C(F)C2NN2CO1: reaction energy -0.33 ± 0.03 eV   activation energy 3.87 ± 0.03 eV